Isomers by computed energy, kcal/mol (electronic energies, gas phase; best shapes found; machine-learned potential, ±0.6 kcal/mol)

| isomer | energy |
|---|---|
| CC1=CC(=N)OCCC1 | 0.0 |
| CC#CC(=N)OCCC | 27.0 |
| CC(C#CN)CCC=O | 29.8 |
| CC1=C=C(N)OCCC1 | 31.6 |
| CC(=C=C=N)CCCO | 39.5 |

| isomer | energy |
|---|---|
| CCC/C(C)=C(\N)C#N | 0.0 |
| CC/C=C(/C)C(=N)C=N | 17.0 |
| CC/C=C(/C)C(N)=C=N | 31.9 |
| CC/C=C(/C)C(=N)[C]N | 49.5 |